[1,4] hydrogen shift: 6 computed examples (gas phase, no zero-point energy; closed-shell steps only)

reaction energy in kcal/mol
C=N/C=C\N(C)N>>C=NC/C=[N+](/C)[NH-]  13.8 ± 0.5
CB/C(=C/OC)SC>>C=[S+]/C(=[BH-]/C)COC  26.5 ± 0.6
CN1C(=C=NS)C1F>>[CH2-][N+]1=C(/C=N\S)C1F  7.5 ± 0.6
CC1(C=O)C[OH+]1>>CC1(C=[OH+])CO1  0.0 ± 0.2
N/C=C(/N)[O-]>>[NH-]/C=C(/N)O  25.2 ± 2.0
C=C(N)[BH2-][OH+]C(C)N>>CC(=[NH2+])[BH2-]OC(C)N  -22.6 ± 0.6